Addition, calculated barrier and reaction energy (gas phase, electronic energies; relative to separate molecules; closed-shell steps only; machine-learned potential, ±0.7 kcal/mol)

barrier, reaction energy in kcal/mol
C=CN(C)C.N#CCC=N | CC(N/C=C\C#N)N(C)C | 22.3 | -24.6
N=CN.Nc1ccccc1 | N/C=N/C1C=C(N)C=CC1 | 71.7 | +15.5
C#[N+][O-].N=CC(N)=O | N=CC(=N)O/C=N\O | 13.3 | -10.7
N=CO.Oc1ccccc1 | NC(O)Oc1ccccc1 | 35.3 | -9.5
C#N.C=CC=N | C=C/C=N/C=N | 49.2 | -11.0
C#C/C(S)=C/O.N=C/C(Cl)=C/O | C=C(/C(S)=C/O)C(Cl)(C=N)C=O | 35.4 | -32.7